Easiest reactions found, calculated (electronic energies, gas phase; reactants and products apart; closed-shell steps only)

product, barrier, reaction energy (kcal/mol)

Start: C#CCNC.OC(O)=CF
C=C(CNC)C(F)C(=O)O	18 ± 1	-65 ± 1  (addition)
CNC/C=C/C(F)C(=O)O	20 ± 1	-64 ± 1  (addition)
C#CCNC.O=C(O)CF	40 ± 1	-26 ± 1
CNC=C=CC(O)(O)CF	42 ± 1	-34 ± 1  (addition)
C=C(CNC)O/C(O)=C/F	47 ± 1	-32 ± 1  (addition)

Start: CCC(C)(C)C(=O)F
C=C.CC(C)=C(O)F	68 ± 1	50 ± 1  (loss of ethylene)
CCC(C)(C)F.[C-]#[O+]	89 ± 1	15 ± 1  (loss of carbon monoxide)
CC[C@]1(C)C[C@@]1(O)F	97 ± 1	33 ± 1
C[C@H]1C(C)(C)[C@]1(O)F	101 ± 2	31 ± 1
C=C.CC(C)C(=O)F	102 ± 1	27 ± 1  (loss of ethylene)
C=C(C)CC.O=CF	102 ± 1	30 ± 1

Start: C/C(=C\C(C)(F)F)C(C)C
C=C(/C=C(/C)F)C(C)C.F	60 ± 1	19 ± 1  (loss of hydrogen fluoride)
C=C(F)/C=C(\C)C(C)C.F	62 ± 1	20 ± 1  (loss of hydrogen fluoride)
CC(F)=C=C(C)C(C)C.F	74 ± 1	33 ± 1  (loss of hydrogen fluoride)
C=C(/C=C(\C)F)C(C)C.F	75 ± 1	20 ± 1  (loss of hydrogen fluoride)
CC(C)[C@H](C)[C@@H]1CC1(F)F	87 ± 2	18 ± 1
C.C=C(C=C(F)F)C(C)C	88 ± 1	28 ± 1  (loss of methane)